Reactions found by calculation (gas phase, no zero-point energy; reactants and products apart; ±0.8 kcal/mol)

reactant: C#CCCC[NH2:3].C1N=N[C:2]([F:1])=N1
product: C#CCCC[NH:3][C:2]1=NCN=N1.[FH:1]
bonds: broken F1–C2, N3–H4; formed F1–H4, C2–N3
barrier: 18.8 kcal/mol
reaction energy: -20.3 kcal/mol